Calculated relative energies of isomers, kcal/mol (gas phase, electronic energies; best shapes found; from a machine-learned potential, ±0.6 kcal/mol)

C=C[C@@]1(C(C)C)O[C@H]1N  0
C=C=C(C(C)C)C(N)O  3
C=C[C@@]1(C(C)C)N[C@H]1O  5
C=C1[NH2+]C(O)[C-]1C(C)C  40